Calculated reactions (electronic energies, gas phase; products apart; closed-shell steps only; ±3 kJ/mol)

reactant: N#C/C=C1\CCC[CH:2]([Cl:1])[CH2:3]1
product: N#C/C=C1\CCC[CH:2]=[CH:3]1.[ClH:1]
bonds: broken Cl1–C2, C3–H4; formed Cl1–H4
barrier: 264 kJ/mol
reaction energy: +64 kJ/mol

reactant: N#C/[CH:1]=C1\CCCC(Cl)[CH2:2]1
product: N#C[CH2:1]C1=[CH:2]C(Cl)CCC1
bonds: broken C2–H3; formed C1–H3
barrier: 367 kJ/mol
reaction energy: +14 kJ/mol

reactant: ClC1CCC/C(=[CH:1]\C#[N:2])C1
product: ClC1CCCC(=[C:1]=C=[NH:2])C1
bonds: broken C1–H3; formed N2–H3
barrier: 480 kJ/mol
reaction energy: +167 kJ/mol

reactant: C[CH:1]([NH2:2])[N:3]=C=[C:4](F)ON
product: C[CH:1]=[NH:2].NO[CH:4](F)C#[N:3]
bonds: broken C1–N3, N2–H5; formed C4–H5
barrier: 93 kJ/mol
reaction energy: -65 kJ/mol

reactant: NO[C:4](F)=C=[N:3][CH:2](N)[CH3:1]
product: NO[CH:4](F)C#[N:3].N[CH:2]=[CH2:1]
bonds: broken C1–H5, C2–N3; formed C4–H5
barrier: 120 kJ/mol
reaction energy: -53 kJ/mol